Lowest calculated barriers found (gas phase, electronic energies; ±0.5 kcal/mol)

# NC1=C=CC=C[SiH2]1

| product | barrier (kcal/mol) | reaction energy (kcal/mol) |
|---|---|---|
| N=C1C=CC=C[SiH2]1 | 33.9 | -32.3 |
| NC1=C2C=CC[SiH]12 | 47.3 | 10.1 |
| N=C=C1C=CC[SiH2]1 | 61.9 | -29.2 |